Calculated barriers (gas phase, electronic energies; relative to separate molecules; closed-shell steps only)

Reactant: C1=CNOC1
Product: N=CCC=O
Barrier: 156 ± 8 kJ/mol

Reactant: C1=CNOC1
Product: [H][H].c1cnoc1
Barrier: 217 ± 1 kJ/mol

Reactant: C1=CNOC1
Product: [C]1CCON1
Barrier: 247 ± 1 kJ/mol

Reactant: C1=CNOC1
Product: C1=C[NH2+]O[CH-]1
Barrier: 287 ± 1 kJ/mol

---

Reactant: CNC(C)(CCO)/N=C\F
Product: C#N.C/N=C(\C)CCO.F
Barrier: 127 ± 3 kJ/mol

---

Reactant: CC(=O)SO.CC(S)CS
Product: C[C@H](S)CS[C@](C)(O)SO
Barrier: 174 ± 3 kJ/mol

Reactant: CC(=O)SO.CC(S)CS
Product: C[C@H](CS)S[C@](C)(O)SO
Barrier: 174 ± 3 kJ/mol

Reactant: CC(=O)SO.CC(S)CS
Product: C[C@@](O)(SO)[C@@](C)(S)CS
Barrier: 339 ± 3 kJ/mol

---

Reactant: OC(=C=S)C1=CN1
Product: [NH-]C=C=C(O)C#[S+]
Barrier: 43 ± 2 kJ/mol

Reactant: OC(=C=S)C1=CN1
Product: OC1=[C-][NH+]=CC1=S
Barrier: 162 ± 2 kJ/mol

---

Reactant: CC(=O)OC(=O)CC(C)(C)C
Product: CC(=O)O.CC(C)(C)C=C=O
Barrier: 162 ± 2 kJ/mol

Reactant: CC(=O)OC(=O)CC(C)(C)C
Product: C=C=O.CC(C)(C)CC(=O)O
Barrier: 164 ± 2 kJ/mol

Reactant: CC(=O)OC(=O)CC(C)(C)C
Product: C=C(O)OC(=O)CC(C)(C)C
Barrier: 314 ± 2 kJ/mol

Reactant: CC(=O)OC(=O)CC(C)(C)C
Product: CC(=O)CC(C)(C)CC(=O)O
Barrier: 327 ± 2 kJ/mol

Reactant: CC(=O)OC(=O)CC(C)(C)C
Product: CC(=O)O/C(O)=C/C(C)(C)C
Barrier: 334 ± 2 kJ/mol

---

Reactant: O=C(CCCl)OC(=O)COC(F)(F)F
Product: O=C(O)COC(F)(F)F.O=C=CCCl
Barrier: 187 ± 4 kJ/mol

Reactant: O=C(CCCl)OC(=O)COC(F)(F)F
Product: C=CC(=O)OC(=O)COC(F)(F)F.Cl
Barrier: 258 ± 4 kJ/mol

Reactant: O=C(CCCl)OC(=O)COC(F)(F)F
Product: O=C(CCCl)O/C(O)=C\OC(F)(F)F
Barrier: 301 ± 4 kJ/mol

Reactant: O=C(CCCl)OC(=O)COC(F)(F)F
Product: O=C(CCCl)OCOC(F)(F)F.[C-]#[O+]
Barrier: 325 ± 4 kJ/mol

Reactant: O=C(CCCl)OC(=O)COC(F)(F)F
Product: O=C1C[C@H](Cl)[C@@](O)(COC(F)(F)F)O1
Barrier: 347 ± 4 kJ/mol

Reactant: O=C(CCCl)OC(=O)COC(F)(F)F
Product: CC(Cl)C(=O)OC(=O)COC(F)(F)F
Barrier: 347 ± 4 kJ/mol

---

Reactant: C/C=C/OC#CC(C)Cl
Product: C#CC.CC(Cl)C=C=O
Barrier: 185 ± 3 kJ/mol

Reactant: C/C=C/OC#CC(C)Cl
Product: C=C[C@H]1O/C1=C\[C@H](C)Cl
Barrier: 262 ± 3 kJ/mol

Reactant: C/C=C/OC#CC(C)Cl
Product: C=C[C@H]1O/C1=C\[C@@H](C)Cl
Barrier: 264 ± 3 kJ/mol

Reactant: C/C=C/OC#CC(C)Cl
Product: CCC1OC1=C=C(C)Cl
Barrier: 268 ± 3 kJ/mol

---

Reactant: C=C[CH+]Cc1ccccc1
Product: C=CC[CH+]c1ccccc1
Barrier: 57 ± 2 kJ/mol

Reactant: C=C[CH+]Cc1ccccc1
Product: C=C1CCC2=C[CH+]C=CC12
Barrier: 162 ± 2 kJ/mol

---

Reactant: O=C(O)CCC(=O)OC(=O)CC1CO1
Product: O=C(O)CCC(=O)OC(=O)/C=C/CO
Barrier: 234 ± 2 kJ/mol

Reactant: O=C(O)CCC(=O)OC(=O)CC1CO1
Product: CC(=O)CC(=O)OC(=O)CCC(=O)O
Barrier: 263 ± 9 kJ/mol

Reactant: O=C(O)CCC(=O)OC(=O)CC1CO1
Product: O=C(CC=C(O)O)OC(=O)CC1CO1
Barrier: 336 ± 2 kJ/mol

Reactant: O=C(O)CCC(=O)OC(=O)CC1CO1
Product: O=C(O)CCC(=O)OCC1CO1.[C-]#[O+]
Barrier: 389 ± 3 kJ/mol

---

Reactant: ClC1N=CS1
Product: S=C/N=C/Cl
Barrier: 65 ± 2 kJ/mol

Reactant: ClC1N=CS1
Product: C#N.S=CCl
Barrier: 227 ± 2 kJ/mol

Reactant: ClC1N=CS1
Product: [C-]#[N+]C(S)Cl
Barrier: 254 ± 1 kJ/mol

Reactant: ClC1N=CS1
Product: ClC1=[NH+][CH-]S1
Barrier: 263 ± 2 kJ/mol

---

Reactant: COC(C)(C)C(=O)CCl
Product: C=O.CC(C)=C(O)CCl
Barrier: 233 ± 3 kJ/mol

Reactant: COC(C)(C)C(=O)CCl
Product: C=C(C)C(=O)CCl.CO
Barrier: 281 ± 3 kJ/mol

Reactant: COC(C)(C)C(=O)CCl
Product: CO[C@]1(C)C[C@]1(O)CCl
Barrier: 338 ± 9 kJ/mol

Reactant: COC(C)(C)C(=O)CCl
Product: C=C(C)OC.O=CCCl
Barrier: 347 ± 3 kJ/mol

---

Reactant: CS(=O)CC(=O)OC(=O)COc1ccccc1
Product: CS(=O)/C=C(\O)OC(=O)COc1ccccc1
Barrier: 299 ± 5 kJ/mol